Calculated barriers (gas phase, no zero-point energy; ±0.6 kcal/mol)

{
 "reactant": "CCNC(S)OCO",
 "reactions_kcal_mol": [
  {
   "product": "CCNC=S.OCO",
   "barrier": 35
  },
  {
   "product": "CC/N=C\\S.OCO",
   "barrier": 46
  },
  {
   "product": "C=O.CCNC(O)S",
   "barrier": 50,
   "type": "loss of formaldehyde"
  },
  {
   "product": "CC/N=C/S.OCO",
   "barrier": 52
  },
  {
   "product": "CCNC=O.OCS",
   "barrier": 56
  }
 ]
}